Calculated reaction path (electronic energies, gas phase; ±2 kJ/mol)

C/C=C(/C#N)C(C)=S → C=C/C(C#N)=C(/C)S ([1,5] hydrogen shift)

Start (Å)
C -0.229 -1.896 1.536
C -0.951 -0.749 0.923
C -0.506 0.145 0.007
C -1.451 1.169 -0.371
N -2.200 1.996 -0.682
C 0.821 0.228 -0.633
C 1.073 1.474 -1.433
S 1.954 -0.940 -0.518
H 0.745 -1.593 1.918
H -0.823 -2.323 2.338
H -0.024 -2.666 0.792
H -1.970 -0.591 1.253
H 0.368 1.531 -2.263
H 0.906 2.361 -0.820
H 2.088 1.474 -1.816

Saddle point (Å), 103 kJ/mol above the start
C -0.329 -1.919 1.357
C -1.013 -0.754 1.004
C -0.629 0.102 -0.049
C -1.527 1.171 -0.379
N -2.259 2.024 -0.660
C 0.686 0.195 -0.533
C 1.055 1.395 -1.363
S 1.926 -0.860 -0.087
H 0.950 -1.458 1.108
H -0.578 -2.366 2.310
H -0.089 -2.634 0.578
H -1.786 -0.374 1.662
H 0.410 1.446 -2.242
H 0.897 2.313 -0.796
H 2.090 1.341 -1.682

Product (Å), +7 kJ/mol from the start
C -0.744 -2.056 1.173
C -1.035 -0.755 1.119
C -0.550 0.187 0.092
C -1.567 1.043 -0.450
N -2.410 1.726 -0.856
C 0.725 0.368 -0.332
C 1.101 1.368 -1.384
S 2.131 -0.460 0.295
H 1.518 -1.121 1.284
H -1.160 -2.679 1.951
H -0.110 -2.529 0.435
H -1.721 -0.333 1.845
H 0.221 1.818 -1.833
H 1.715 2.154 -0.944
H 1.689 0.889 -2.165

Changing bonds at start, saddle and product (Å; atoms numbered as listed): C1–H9 1.09, 1.38, 2.45; S8–H9 2.80, 1.65, 1.34